Isomers by computed energy, kcal/mol (gas phase, electronic energies; best shapes found; machine-learned potential)

C=CC(C=O)(NC)OC  0.0
COC1(C=O)CCN1C  5.2 ± 0.6
CO[C@@]1(C=O)[C@@H](C)N1C  6.8 ± 0.6

---

C=CC(C)(O)OC  0.0
CO[C@@]1(C)O[C@H]1C  9.3 ± 0.3
CO[C@@]1(C)O[C@@H]1C  9.9 ± 0.3

---

NC1=NCCC[C@]12C[C@@H](F)O2  0.0
N/C=N/CC/C=C1/CC(F)O1  24.3 ± 0.8
C=C[C@@]1([C@@H](N)N=C)C[C@@H](F)O1  34.4 ± 0.8

---

NCC(C(N)=O)C(=O)SS  0.0
NCO/C(N)=C/C(=O)SS  16.8 ± 0.7
N=C(/C=C(\O)SS)OCN  28.1 ± 0.7
NCOC(N)=C=C(O)SS  57.6 ± 0.7

---

C/N=C/S/C=C1/CN1  0.0
C#CCNN(C)C=S  7.2 ± 0.6
CN1CSC=C=CN1  21.0 ± 0.6
C#CC[N-]/[N+](C)=C\S  37.9 ± 0.6

---

C=CS/C=C/C(C)=S  0.0
C=CS/C(C)=C/C=S  1.4 ± 0.6
CC1=C=CSC(C)S1  13.4 ± 0.6

---

CC(C)(CC#N)C(=O)F  0.0
CC1(C)CC(N=O)=C1F  90.3 ± 2.1
C=C(C)CC1=C(F)ON1  97.6 ± 0.6
CC1(C)CC2=NOC21F  104.9 ± 0.6

---

C[C@@H]1CC[C@](C)(F)C1  0.0
CCC1(F)CCCC1  1.6 ± 0.6
C=CCC(C)(F)CC  17.0 ± 0.6
CC[C@@]1(C)C[C@@H]1CF  27.2 ± 0.6

---

CC1C(=O)CP(C)C1(C)C  0.0
CPCC(=O)C(C)=C(C)C  20.3 ± 0.7
C=C(C)/C(C)=C(\O)CPC  29.2 ± 0.7
C=C(C)[C@@]1(C)O[C@@H]1CPC  43.0 ± 0.7

---

C=C[C@@H]1C=N[C@H](C)[C@@H]1P  0.0
C/C=C/C=N\C(C)C=P  13.3 ± 0.6
C=CC/C=N\C(C)C=P  20.8 ± 0.7
C=C/C=C\N1[C@H](C)[C@@H]1P  29.8 ± 0.6